Loss of hydrogen cyanide: 11 computed examples (gas phase, no zero-point energy; reactants and products apart; closed-shell steps only)

barrier, reaction energy in kJ/mol
C=NC/C(NC)=C(/C)CC → C#N.C=C(NC)C(C)CC: 182 ± 3, -14 ± 3
C=NCC(=C)C(C)S → C#N.C=C(C)C(C)S: 191 ± 2, -1 ± 2
CC1=NC(C=N)N(C)P1C → C#N.CC1N=CN(C)P1C: 197 ± 3, 17 ± 3
CC1N2CCN12.N#CC1NS1 → C#N.C1=NS1.CC1N2CCN12: 203 ± 3, 123 ± 3
C[SiH2]PCC#N → C#N.C=P[SiH2]C: 412 ± 2, 132 ± 2
O/N=C\S → C#N.OS: 355 ± 8, -6 ± 1
CSC(O)C(=C=C=O)C=N → C#N.CSC(O)C#CC=O: 217 ± 3, 75 ± 3
C=C=C(C#CBr)C=N → C#N.C=C=C=C=CBr: 191 ± 2, 45 ± 2
C=CC(=C)ON=C → C#N.C=CC(C)=O: 109 ± 2, -158 ± 2
C=NC(C)(C)C(Br)CC → C#N.CCC(Br)C(C)C: 306 ± 9, 8 ± 3
CC(O)CC=N → C#N.CC(C)O: 450 ± 9, 34 ± 2